Calculated barriers (gas phase, electronic energies; closed-shell steps only)

CO[C@@H]1CC(=S)C[C@@H]1C

| product | barrier (kJ/mol) | kind |
|---|---|---|
| CC1C=CC(=S)C1.CO | 232 ± 3 | loss of methanol |
| C=C(OC)C(C)CC=S | 255 ± 3 |  |
| C=CC(CC(=C)S)OC | 255 ± 3 |  |
| C.C=CCC(=S)CC=O | 389 ± 3 | loss of methane |

C=C1OCN(C)N(C)O1

| product | barrier (kJ/mol) | kind |
|---|---|---|
| C=C([O-])OC/[N+](C)=N\C | 67 ± 3 | ring opening |

C=C1OCNCC1C

| product | barrier (kJ/mol) | kind |
|---|---|---|
| C=NCC(C)C(C)=O | 178 ± 2 |  |
| CC1CNCCC1=O | 202 ± 2 | [1,3] shift of a group |
| C=NCC(C)C(=C)O | 217 ± 2 |  |
| C=C1OC[NH2+]C[C-]1C | 309 ± 2 | hydrogen shift |
| C#CC(C)CNCO | 345 ± 2 |  |
| C=C=C(C)CNCO | 350 ± 2 |  |
| C=NCOC(=C)CC | 447 ± 3 |  |

CON/C(=C/F)C(C)C

| product | barrier (kJ/mol) | kind |
|---|---|---|
| C=O.CC(C)C(=N)CF | 120 ± 3 | loss of formaldehyde |
| CO/N=C(/CF)C(C)C | 204 ± 3 | [1,3] hydrogen shift |

C[SiH2]CC#CN

| product | barrier (kJ/mol) | kind |
|---|---|---|
| C=C=C(N)[SiH2]C | 190 ± 2 | [1,3] shift of a group |
| C[Si@@H]1C[C@@H]1[C]N | 238 ± 2 |  |
| C[SiH]1C/C1=C/N | 239 ± 2 |  |
| NC1=CC[SiH2]C1 | 308 ± 9 |  |
| C[SiH2]CC=C=N | 309 ± 2 |  |
| C[SiH2]C=C=C=N.[H][H] | 374 ± 2 | loss of hydrogen |

C[C@@H](F)[C@@H](C)C#CN

| product | barrier (kJ/mol) | kind |
|---|---|---|
| C=CF.CC=C=CN | 266 ± 2 |  |
| C[C@@H](F)[C@@H](C)C=C=N | 315 ± 2 |  |

CC(C)=C(C)/C(C)=C\N

| product | barrier (kJ/mol) | kind |
|---|---|---|
| C/C(C=N)=C(\C)C(C)C | 135 ± 3 | [1,5] hydrogen shift |
| CC1=C(C)C(C)(C)C1N | 220 ± 3 | ring closure (ring of 4) |
| C.C=C(C)C(C)=C=CN | 389 ± 3 | loss of methane |

N#CSC1NC(O)=C1F

| product | barrier (kJ/mol) | kind |
|---|---|---|
| N#CS/C=C(\F)C(=N)O | 97 ± 3 | ring opening |
| OC1(N=C=S)NC=C1F | 119 ± 3 | [3,3] sigmatropic shift |
| N#CSC(N)C(F)=C=O | 230 ± 3 |  |